Computed reactant, transition state and product (gas phase, no zero-point energy; ±2 kJ/mol)

C#CO/C(C=C)=N\C → CN=C=CCC=C=O ([3,3] sigmatropic shift)

Start (Å)
C 2.37 1.22 0.59
C 1.54 0.64 -0.05
O 0.66 0.01 -0.79
C -0.57 -0.28 -0.13
C -0.54 -1.45 0.74
C 0.53 -2.22 0.91
N -1.61 0.40 -0.34
C -1.59 1.56 -1.20
H 3.11 1.73 1.16
H -1.47 -1.64 1.24
H 0.49 -3.07 1.57
H 1.47 -2.02 0.41
H -0.62 1.76 -1.66
H -2.34 1.42 -1.97
H -1.89 2.42 -0.61

Saddle point (Å), 96 kJ/mol above the start
C 1.90 -0.11 1.88
C 0.68 -0.21 1.69
O -0.46 -0.22 1.22
C -0.47 0.29 -0.71
C 0.69 1.06 -0.76
C 1.90 0.48 -0.56
N -1.45 -0.19 -1.21
C -2.53 -0.93 -0.58
H 2.82 -0.12 2.41
H 0.56 2.13 -0.69
H 2.79 1.09 -0.49
H 2.03 -0.58 -0.65
H -2.15 -1.90 -0.25
H -3.33 -1.07 -1.30
H -2.89 -0.39 0.29

Product (Å), -112 kJ/mol from the start
C 1.59 0.30 1.67
C 0.40 0.34 2.22
O -0.66 0.39 2.72
C -0.30 0.18 -1.17
C 0.55 0.95 -0.52
C 1.77 0.41 0.17
N -1.03 -0.53 -1.83
C -2.18 -1.21 -1.23
H 2.42 0.14 2.33
H 0.32 2.00 -0.45
H 2.61 1.08 -0.03
H 2.03 -0.56 -0.25
H -2.07 -2.28 -1.38
H -3.08 -0.89 -1.76
H -2.28 -0.99 -0.17

Changing bonds at start, saddle and product (Å; atoms numbered as listed): O3-C4 1.43, 1.99, 3.91; C1-C6 3.91, 2.51, 1.51